Calculated reaction energies (gas phase, electronic energies; reactants and products apart; ±0.7 kcal/mol)

CBC1C=C/C1=N\COC

| product | reaction energy (kcal/mol) | kind |
|---|---|---|
| CB/C=C\C=C=NCOC | -6.8 | ring opening |
| CBN(COC)C1=CC=C1 | 5.6 | [1,5] shift of a group |
| C=[BH-]C1C=C/C1=[NH+]\COC | 35.1 | [1,5] hydrogen shift |
| CB[C@@]12C[C@@H]1/C2=N\COC | 14.1 |  |
| CB[C@@H]1[C@H]2C[C@@]12/N=C\OC | 11.5 |  |

CC(C)OC=S.CC1(C#N)CP1

| product | reaction energy (kcal/mol) | kind |
|---|---|---|
| CC(C)O[C@@H](S)P1C[C@@]1(C)C#N | -11.3 | addition |
| CC(C)OCSP1CC1(C)C#N | -23.9 | addition |
| C=S.CC(C)OP1CC1(C)C#N | -2.0 |  |